[1,3] shift of a group: 6 computed examples (gas phase, no zero-point energy; closed-shell steps only)

(reaction energy, barrier; kcal/mol)
C[BH2-]N(C#[NH+])C[Si](C)(C)C | BN(C[Si](C)(C)C)C(C)=N | -34.8 ± 0.7 | 29.0 ± 0.8
CC[N+](C)(C)CSC | CCN(C)C[S+](C)C | 14.4 ± 0.6 | 64.7 ± 0.6
CC[C@H]1CC(F)=C=C2C[C@@H]21 | C=C1C2=C(F)C[C@H](CC)[C@@H]12 | -7.9 ± 0.7 | 30.1 ± 2.1
C[C@H]1S[C@@]1(C#N)C(=S)Br | CC1SSC(Br)=C1C#N | -19.6 ± 0.6 | 35.4 ± 2.1
FNC1=CSNO1 | N=C1ONSC1F | -54.6 ± 0.5 | 24.7 ± 2.1
N#CO[SiH]1CC1 | O=C=N[SiH]1CC1 | -24.1 ± 0.4 | 39.7 ± 1.0